Loss of carbon monoxide, calculated (gas phase, no zero-point energy; products apart; closed-shell steps only; machine-learned potential, ±2 kJ/mol)

barrier, reaction energy in kJ/mol
O=C=C1CCC=NC1 | C1=CN=CCC1.[C-]#[O+] | 293 | -10
O=CC1=[PH]=C1 | C#CP.[C-]#[O+] | 267 | -14
O=C1PCCS1 | C1CSP1.[C-]#[O+] | 220 | 57
O=C(F)C1(Br)C=CCCO1 | FC1C=C(Br)OCC1.[C-]#[O+] | 296 | 65
CC(C(=O)Cl)P(C)N | CC(Cl)P(C)N.[C-]#[O+] | 332 | 52
CC1C=NC(=O)C(=O)C1=O | CC1C=NC(=O)C1=O.[C-]#[O+] | 194 | -20